Isomers by computed energy, kJ/mol (gas phase, no zero-point energy; best shapes found; ±3 kJ/mol)

isomer,energy
CC(C)=C1C(S)=COC1C,0
CC(C)=C(C=C=S)C(C)O,65
CC(C)=C(C#CS)C(C)O,103
CC(C)=C1[C@@H](C)O[C@@H]1[C]S,266

isomer,energy
C/C=C1/C(=C=S)CCC1C,0
C=C/C(=C\C)C(=C=S)CC,75
C=C/C(CC)=C1\C(=S)C1C,146